Retro-[4+2] cycloaddition, calculated (gas phase, electronic energies; products apart; closed-shell steps only; ±0.6 kcal/mol)

reaction energy in kcal/mol
CC1=C=CC(C)OC1=O | C#CC(C)=C=O.CC=O | 19.4
CC1=C=CC(N)CO1 | C#CC(C)=O.C=CN | -1.2
CC[C@H]1CO[C@@H](O)C=N1 | C=O.CC/C=N/C=C/O | 32.1
CC1=CCCCC1(F)F | C=C.C=CC(C)=C(F)F | 54.9
CC1=C=CC(N)CO1 | C=O.CC#C/C=C\N | -2.3
COC1=CCCC(OC)C1=O | C=CC(=C=O)OC.C=COC | 57.3
C=C1C=C=CNC1 | C#CC=N.C=C=C | 23.6
CC1=CCC=N[N+]12[BH2-]S2 | C#N.C=C/C(C)=[N+]1\[BH2-]S1 | -4.2
CCC1=CSCCN1C | C=C.CC/C(C=S)=N\C | 35.4
CC1=C=CC(C)OC1=O | CC#C/C=C\C.O=C=O | -29.7